Easiest reactions found, calculated (electronic energies, gas phase; reactants and products apart; closed-shell steps only)

reaction, reaction energy, barrier (kJ/mol)
BrC1=COC=C1.C#CC(C)N1OS1 -> C[C@H](C1=C[C@H]2C=C(Br)[C@@H]1O2)N1OS1 | -76 ± 4 | 101 ± 4
BrC1=COC=C1.C#CC(C)N1OS1 -> CC(=C=CC1(Br)C=COC1)N1OS1 | -56 ± 4 | 176 ± 4
CC(C)OC(=O)CC1CCC1 -> C=CC.O=C(O)CC1CCC1 | 79 ± 2 | 218 ± 2
CC(C)OC(=O)CC1CCC1 -> C=C.C=CCC(=O)OC(C)C | 98 ± 2 | 288 ± 9
CC(C)OC(=O)CC1CCC1 -> CC(C)O/C(O)=C\C1CCC1 | 115 ± 2 | 311 ± 2
CC(C)OC(=O)CC1CCC1 -> C=C1CCC1.CC(C)O[C]O | 305 ± 2 | 387 ± 2
CO[C@]12C(=S)C[C@H]1S[C@@H]2C -> CO[C@@]1([C@@H](C)S)C=CC1=S | 18 ± 3 | 233 ± 3
CO[C@]12C(=S)C[C@H]1S[C@@H]2C -> C=C[C@@]1(OC)C(=S)C[C@H]1S | 31 ± 3 | 238 ± 9
CO[C@]12C(=S)C[C@H]1S[C@@H]2C -> CO[C@]12C(S)=C[C@H]1S[C@@H]2C | 15 ± 3 | 241 ± 3
CO[C@]12C(=S)C[C@H]1S[C@@H]2C -> CO[C@@]12CCS[C@@H]1CC2=S | -63 ± 3 | 337 ± 3
CC(=O)OC(C)CC=O -> C/C=C\C=O.CC(=O)O | 64 ± 2 | 182 ± 2
CC(=O)OC(C)CC=O -> C[C@H]1C=CO[C@](C)(O)O1 | 53 ± 2 | 187 ± 2
CC(=O)OC(C)CC=O -> C=CCC=O.CC(=O)O | 80 ± 2 | 218 ± 2
CC(=O)OC(C)CC=O -> C[C@H]1OC(=O)C[C@H](C)O1 | -8 ± 2 | 255 ± 2
CC(=O)OC(C)CC=O -> C/C=C/C=O.CC(=O)O | 53 ± 2 | 267 ± 2
CC(=O)OC(C)CC=O -> CC(=O)OC(C)/C=C/O | 33 ± 2 | 281 ± 2
CC(=O)OC(C)CC=O -> C=C(O)OC(C)CC=O | 106 ± 2 | 310 ± 2
CC(=O)OC(C)CC=O -> C=C=O.CC(O)CC=O | 160 ± 2 | 322 ± 2
CC(=O)OC(C)CC=O -> CC(=O)CC=O.C[C]O | 330 ± 2 | 444 ± 2
NC(=C\Cl)/C(=N\F)NO -> [NH2+]=C(CCl)/C(=N\F)N[O-] | 99 ± 9 | 149 ± 3
NC(=C\Cl)/C(=N\F)NO -> [NH2+]=C(CCl)/C(=N/O)[N-]F | 71 ± 3 | 163 ± 3
NC(=C\Cl)/C(=N\F)NO -> NC(=C\Cl)/C(=N\O)NF | 4 ± 3 | 178 ± 3
C[BH2-]/[NH+]=C/COC -> CBNCCOC | -141 ± 2 | 114 ± 2
C[BH2-]/[NH+]=C/COC -> BNC(C)COC | -107 ± 2 | 182 ± 2
C[BH2-]/[NH+]=C/COC -> COCC1[NH2+][BH-]1C | -30 ± 2 | 249 ± 3
C[BH2-]/[NH+]=C/COC -> C=C[NH2+][BH2-]C.C=O | 73 ± 2 | 261 ± 2
C[BH2-]/[NH+]=C/COC -> BN[C]COC.C | 172 ± 2 | 282 ± 2
C[BH2-]/[NH+]=C/COC -> C=C=[NH+][BH2-]C.CO | 139 ± 2 | 347 ± 2
C[BH2-]/[NH+]=C/COC -> C[BH2-][NH2+]/C=C/OC | 23 ± 2 | 362 ± 2
CCC1=C(O)OCC1Cl -> CCC1=CCOC1(O)Cl | -8 ± 3 | 89 ± 3
CCC1=C(O)OCC1Cl -> CC[C@]1(C(=O)O)C[C@H]1Cl | -25 ± 3 | 212 ± 9
CCC1=C(O)OCC1Cl -> CCC(=C=O)C(Cl)CO | 46 ± 3 | 225 ± 3
CCC1=C(O)OCC1Cl -> C.C=C1C(=O)OCC1Cl | 9 ± 3 | 278 ± 3
CCC1=C(O)OCC1Cl -> CC/C(C(=O)O)=C(/C)Cl | -68 ± 3 | 284 ± 3
CC(=O)OC(C)CCC(=O)O -> C=CCCC(=O)O.CC(=O)O | 81 ± 2 | 218 ± 2
CC(=O)OC(C)CCC(=O)O -> C/C=C\CC(=O)O.CC(=O)O | 80 ± 2 | 228 ± 2
CC(=O)OC(C)CCC(=O)O -> C=C(O)OC(C)CCC(=O)O | 117 ± 2 | 314 ± 2
CC(=O)OC(C)CCC(=O)O -> CCC(C)OC(C)=O.O=C=O | -19 ± 2 | 320 ± 2
CC(=O)OC(C)CCC(=O)O -> CC(=O)OC(C)CC=C=O.O | 161 ± 2 | 348 ± 2
C=C=CNCCl.CC1=C[SiH]1Cl -> C=C[C@H](NCCl)[C@H]1C(=C)[Si@H]1Cl | -108 ± 3 | 167 ± 3
CC(N)(Cl)C1=NCCC1 -> CC(=N)C1=NCCC1.Cl | 59 ± 3 | 89 ± 3
CC(N)(Cl)C1=NCCC1 -> C=C(N)C1=NCCC1.Cl | 66 ± 3 | 294 ± 3
CC(N)(Cl)C1=NCCC1 -> C=C(/N=C\C)C(C)(N)Cl | 91 ± 3 | 390 ± 3
C=C/C=C(\N)Cl.OCC1=CC1 -> N[C@]1(Cl)C=CC[C@H]2C[C@]21CO | -305 ± 3 | 61 ± 3
C=C/C=C(\N)Cl.OCC1=CC1 -> N[C@]1(Cl)C=CC[C@@]2(CO)C[C@H]21 | -304 ± 3 | 65 ± 3
C[C@H]1C=C[C@H](F)[C@@H]1CS -> C[C@@H]1[C@H]2CS[C@@H]1C[C@@H]2F | -56 ± 3 | 223 ± 9
C[C@H]1C=C[C@H](F)[C@@H]1CS -> C[C@H]1C[C@@H]2SC[C@H]1[C@H]2F | -56 ± 3 | 228 ± 9
C[C@H]1C=C[C@H](F)[C@@H]1CS -> CC1=CC=CC1CS.F | 38 ± 3 | 233 ± 3
C[C@H]1C=C[C@H](F)[C@@H]1CS -> C=C1[C@@H](C)C=C[C@@H]1F.S | 89 ± 3 | 307 ± 3
C[C@H]1C=C[C@H](F)[C@@H]1CS -> C.FC1=CC=CC1CS | 86 ± 3 | 345 ± 3